Retro-[2+2] cycloaddition: 12 computed examples (gas phase, no zero-point energy; closed-shell steps only)

barrier in kJ/mol
- NNC1=C(Cl)CO1 → C=O.NNC#CCl: 220 ± 2
- CN[C@@]1(C)CO[C@H]1C → C=C(C)NC.CC=O: 278 ± 2
- CC[C@@]12CC[C@@H]1OC2 → C=O.CCC1=CCC1: 278 ± 9
- CN[C@@]1(C)CO[C@H]1C → C/C=C(/C)NC.C=O: 275 ± 2
- N/N=C/[C@@H](O)[C@H]1CCO1 → C=CC(O)/C=N/N.C=O: 256 ± 3
- COCC1(F)CCN1C → C/N=C(\F)COC.C=C: 267 ± 9
- N[C@@H]1C[C@H](S)O1 → C=CN.O=CS: 155 ± 2
- CC/N=C1\CCN1C → C=C.CCN=C=NC: 254 ± 2
- N[C@@H]1C[C@H](S)O1 → C=CS.NC=O: 219 ± 2
- CNC[C@@H]1C(=S)C[C@H]1Cl → C=CCl.CNCC=C=S: 220 ± 3
- COCC1(F)CCN1C → C=C(F)COC.C=NC: 283 ± 9
- CNC[C@@H]1C(=S)C[C@H]1Cl → C=C=S.CNC/C=C/Cl: 230 ± 3